Calculated relative energies of isomers, kcal/mol (gas phase, electronic energies; best shapes found)

O=C1CC(=S)OCO1  0.0
O=C1C=C(S)OCO1  2.7 ± 0.6
OC1=C=C(S)OCO1  56.1 ± 0.6

N/C=C/CSN=C=O  0.0
C=CC(N)C(=O)N=S  35.0 ± 2.1
C=C[C@@H](N)[C@]12N=S1O2  38.4 ± 2.1

Oc1cc(Br)oc1O  0.0
O=C(O)C=C=C(O)Br  5.1 ± 0.6
O=C(O)C(O)C#CBr  13.2 ± 0.6
OC1(O)OC1C#CBr  42.0 ± 0.6
OC1=C=C(Br)OC1O  44.7 ± 0.6

Cc1c[nH]c([SiH3])c1  0.0
CC1=CC([SiH3])N=C1  12.7 ± 0.5
CC1=CC([SiH3])=NC1  16.5 ± 0.5
CC1=C[NH+]([SiH2-])C=C1  41.7 ± 0.5

O=C1CC(O)NC1(F)F  0.0
O=C1CCONC1(F)F  41.9 ± 0.6
C=CC(=O)C(F)(F)NO  51.0 ± 0.6
OC12CCON1C2(F)F  68.6 ± 0.6

N[C@@H]1SC[C@@H]2OCO[C@@H]21  0.0
NC[C@@]12OCO[C@@H]1CS2  9.1 ± 0.6
N[C@@H]1SC[C@H]2OCO[C@H]12  10.7 ± 0.6
N/C=C1\OCOC1CS  12.8 ± 0.6